Calculated reactions, lowest barriers found (electronic energies, gas phase; from a machine-learned potential)

# NC1(C=O)CO1
- N=C(C=O)CO: activation energy 174 ± 9 kJ/mol; ΔE = -51 ± 2 kJ/mol
- NC1COC1=O: activation energy 191 ± 2 kJ/mol; ΔE = -89 ± 2 kJ/mol
- COC(N)=C=O: activation energy 203 ± 2 kJ/mol; ΔE = 51 ± 2 kJ/mol
- NC(=C=O)CO: activation energy 204 ± 2 kJ/mol; ΔE = -2 ± 2 kJ/mol